Ring closure (ring of 4), calculated barrier (gas phase, electronic energies; closed-shell steps only; from a machine-learned potential)

barrier in kJ/mol
N=C/C(=C\Br)CN → NCC1=CNC1Br: 269 ± 2
C=C1N=COCCC1C → C[C@H]1CCO[C@H]2CC1=N2: 232 ± 3
CC(C=N)C(=S)C(=N)O → CC(C=N)C1=C(O)NS1: 207 ± 9
C=C/C(N)=C\C#N → N#CC1CC=C1N: 197 ± 2
C=CC1=C(C)CC1 → CC12CC=C1CC2: 252 ± 1
C=CC(=C=C(C)C)OC → COC1=CCC1=C(C)C: 157 ± 2